Calculated reaction energies (gas phase, electronic energies; products apart; closed-shell steps only; machine-learned potential)

{
 "reactant": "O=C(O)CC(=O)O/N=C\\Cc1ccccc1",
 "reactions_kcal_mol": [
  {
   "product": "C=C(O)O/N=C\\Cc1ccccc1.O=C=O",
   "reaction_energy": 13.6,
   "error": 1.1,
   "type": "loss of carbon dioxide"
  }
 ]
}

{
 "reactant": "C[C@]1(F)CPC[C@@H]2NC[C@@H]21",
 "reactions_kcal_mol": [
  {
   "product": "CC1=CPC[C@@H]2NC[C@H]12.F",
   "reaction_energy": 13.7,
   "error": 0.7,
   "type": "loss of hydrogen fluoride"
  },
  {
   "product": "C[C@]1(F)CPC=C[C@@H]1CN",
   "reaction_energy": -9.0,
   "error": 0.7
  },
  {
   "product": "C[C@@]12CN[C@@H](CPC1)[C@H]2F",
   "reaction_energy": -16.6,
   "error": 0.7
  },
  {
   "product": "C[C@]1(F)CPC[C@@H]2[NH2+]C[C-]21",
   "reaction_energy": 56.4,
   "error": 0.7,
   "type": "hydrogen shift"
  },
  {
   "product": "C=PCC(C)(F)C1CNC1",
   "reaction_energy": 23.8,
   "error": 0.7
  }
 ]
}

{
 "reactant": "O=C1CCCC1CC#CO",
 "reactions_kcal_mol": [
  {
   "product": "O=C=CCC1CCCC1=O",
   "reaction_energy": -29.3,
   "error": 0.4
  },
  {
   "product": "C=C=C(O)OC1=CCCC1",
   "reaction_energy": 14.8,
   "error": 0.4,
   "type": "[3,3] sigmatropic shift"
  },
  {
   "product": "C=C=CO.O=C1C=CCC1",
   "reaction_energy": 13.8,
   "error": 0.4
  },
  {
   "product": "OC1=C=C[C@H]2CCC[C@@H]2O1",
   "reaction_energy": 13.6,
   "error": 0.4
  },
  {
   "product": "O=C1CCCC12C/C2=C\\O",
   "reaction_energy": -7.2,
   "error": 0.4
  },
  {
   "product": "OC#CCC1CCC=C1O",
   "reaction_energy": 11.6,
   "error": 0.4,
   "type": "[1,3] hydrogen shift"
  },
  {
   "product": "OC1=C=C[C@H]2CCC[C@]12O",
   "reaction_energy": 40.6,
   "error": 0.4
  },
  {
   "product": "C=CC(CC#CO)C(=C)O",
   "reaction_energy": 30.2,
   "error": 0.4
  }
 ]
}

{
 "reactant": "CS/C=N\\OC(=O)CC1CCC1",
 "reactions_kcal_mol": [
  {
   "product": "CSC#N.O=C(O)CC1CCC1",
   "reaction_energy": -30.2,
   "error": 0.8
  },
  {
   "product": "CSCN=O.O=C=CC1CCC1",
   "reaction_energy": 51.9,
   "error": 0.8
  }
 ]
}

{
 "reactant": "CCC1=C(O)CN(OCN)C1",
 "reactions_kcal_mol": [
  {
   "product": "C=N.CCC1=C(O)CN(O)C1",
   "reaction_energy": 21.9,
   "error": 0.8
  },
  {
   "product": "C.C=C1CN(OCN)CC1=O",
   "reaction_energy": 7.6,
   "error": 0.8,
   "type": "loss of methane"
  },
  {
   "product": "CCC(=C=O)CN(C)OCN",
   "reaction_energy": 11.0,
   "error": 0.8
  },
  {
   "product": "CCC1=CN2CC12O.NCO",
   "reaction_energy": 26.2,
   "error": 0.8
  }
 ]
}

{
 "reactant": "C#CC1(CN(C)[SiH3])[BH2-][NH2+]1",
 "reactions_kcal_mol": [
  {
   "product": "[BH3-]/[NH+]=C(/C#C)CN(C)[SiH3]",
   "reaction_energy": 6.2,
   "error": 0.7
  }
 ]
}